CS(=O)C[Si](C)(C)Cl with 6 partners: lowest computed barriers found (gas phase, no zero-point energy; reactants and products apart; ±0.6 kcal/mol)

nitrone: CN(O)CC(S(C)=O)[Si](C)(C)Cl, barrier 39 kcal/mol, ΔE -19 kcal/mol
hydrogen fluoride: CS(C)=O.C[Si](C)(F)Cl, barrier 44 kcal/mol, ΔE -33 kcal/mol
hydrogen cyanide: C[S+]([CH-][Si](C)(C)Cl)OC=N, barrier 49 kcal/mol, ΔE 10 kcal/mol
hydrogen chloride: CCl.C[Si](C)(Cl)CSO, barrier 52 kcal/mol, ΔE 4 kcal/mol
water: C.CS(=O)C[Si](C)(O)Cl, barrier 54 kcal/mol, ΔE -29 kcal/mol
hydrogen sulfide: CSC[Si](C)(C)Cl.OS, barrier 55 kcal/mol, ΔE 4 kcal/mol